Reactions found by calculation (gas phase, electronic energies; relative to the pair in contact; products in contact; from a machine-learned potential, ±0.7 kcal/mol)

C=[NH2+:2].CC(=O)OC(=O)CC[NH2:1] → C=[NH:2].CC(=O)OC(=O)CC[NH3+:1] (hydrogen transfer between molecules): broken N2–H3; formed N1–H3; ΔE 2.8 kcal/mol; barrier 4.5 kcal/mol

C=[NH2+:5].CC([O:2][C:1](=O)CC[NH2:4])=[O:3] → C=[NH:5].CC(=[O:2])[OH:3].O=[C:1]1CC[NH2+:4]1 (loss of acetic acid): broken C1–O2, N5–H6; formed C1–N4, O3–H6; ΔE 22.5 kcal/mol; barrier 31.2 kcal/mol


C[O+]=[CH2:2].FCC#[N:1] → CO[CH2:2][N+:1]#CCF (addition): formed N1–C2; ΔE -2.1 kcal/mol; barrier 0.5 kcal/mol

C=[O+:2][CH3:3].FCC#[N:1] → C=[O:2].FCC#[N+:1][CH3:3] (substitution at carbon): broken O2–C3; formed N1–C3; ΔE -4.7 kcal/mol; barrier 52.6 kcal/mol